Isomers by computed energy, kJ/mol (gas phase, electronic energies; best shapes found; ±2 kJ/mol)

| isomer | energy |
|---|---|
| CCC1=CCC(=O)C1=O | 0 |
| CCC1=C(O)C(=O)C=C1 | 36 |
| CCC1=CC=C(O)C1=O | 37 |
| O=C1CCC2(CC2)C1=O | 46 |
| CCC(=C=O)/C=C\C=O | 98 |

| isomer | energy |
|---|---|
| CPC1(C)C=NCN1 | 0 |
| C=NC(C)(C=N)PC | 66 |
| C=C(/C=N\CN)PC | 77 |
| C=NC/N=C(/C)PC | 77 |
| [C-]#[N+]CNC(C)PC | 88 |

| isomer | energy |
|---|---|
| C[Se](=O)CCN | 0 |
| C[Se+](O)[CH-]CN | 87 |
| [CH2-][Se+](O)CCN | 87 |
| [CH2-][Se+](C)OCN | 103 |

| isomer | energy |
|---|---|
| C=C[C@@]1(CN)N[C@@H](C)[C@@H]1C | 0 |
| C[C@@H]1N[C@@]2(CN[C@H]2C)[C@H]1C | 15 |
| C[C@H]1[C@H](C)[C@@]2(CN)[C@@H](C)N12 | 48 |

| isomer | energy |
|---|---|
| CNC(Cl)NC=O | 0 |
| CN/C(Cl)=N/CO | 47 |
| C=[N+]([O-])C(Cl)NC | 251 |
| CNC(Cl)N1CO1 | 277 |

| isomer | energy |
|---|---|
| C/C=C\N=C\NNC | 0 |
| C/C=C\N/C=N/NC | 7 |
| C/C=C\N1CN1NC | 171 |

| isomer | energy |
|---|---|
| B/C=C/CC(=O)ON | 0 |
| B/C(C=C)=C(\O)ON | 61 |
| B/C(C=C)=C(/O)ON | 73 |
| BC1=CCC1(O)ON | 123 |

| isomer | energy |
|---|---|
| C[Se]OCCCl | 0 |
| C[Se](=O)CCCl | 53 |
| C[Se+](O)[CH-]CCl | 126 |
| [CH2-][Se+](O)CCCl | 135 |

| isomer | energy |
|---|---|
| C1CC2(CC2)S1 | 0 |
| CC1SC12CC2 | 5 |
| SCCC1=CC1 | 99 |

| isomer | energy |
|---|---|
| CCC1(N)CCNO1 | 0 |
| CCNOC(=N)CC | 19 |
| CCC(=N)CCNO | 41 |
| C/C=C(\N)CCNO | 47 |
| C[CH-]C1([NH3+])CCNO1 | 333 |